Calculated reactions, lowest barriers found (gas phase, electronic energies; products apart; closed-shell steps only; from a machine-learned potential)

# N#CC/C=C\C(=O)O
→ N#C/C=C\C=C(O)O: ΔE = 15 ± 1 kcal/mol, barrier 38 ± 1 kcal/mol
→ N#C[C@H]1C[C@@H]1C(=O)O: ΔE = 4 ± 1 kcal/mol, barrier 68 ± 1 kcal/mol
→ C=CCC#N.O=C=O: ΔE = -5 ± 1 kcal/mol, barrier 73 ± 1 kcal/mol
→ OC1=CC=CC=NO1: ΔE = 57 ± 1 kcal/mol, barrier 80 ± 1 kcal/mol


# CC(=O)O/C=C/C(=O)O
→ C#CC(=O)O.CC(=O)O: ΔE = 35 ± 1 kcal/mol, barrier 60 ± 1 kcal/mol
→ C=C=O.O=CCC(=O)O: ΔE = 32 ± 1 kcal/mol, barrier 61 ± 1 kcal/mol
→ C=C=O.O=C(O)/C=C/O: ΔE = 35 ± 1 kcal/mol, barrier 66 ± 1 kcal/mol
→ C=COC(C)=O.O=C=O: ΔE = -3 ± 1 kcal/mol, barrier 69 ± 1 kcal/mol
→ C=C(O)O/C=C/C(=O)O: ΔE = 27 ± 1 kcal/mol, barrier 79 ± 1 kcal/mol
→ CC(=O)OC=C=C(O)O: ΔE = 43 ± 1 kcal/mol, barrier 80 ± 1 kcal/mol


# O=C(O)/C=C/C1CCC1
→ OC(O)=C[C@H]1[C@@H]2CC[C@H]12: ΔE = 35 ± 1 kcal/mol, barrier 65 ± 1 kcal/mol
→ C=CC1CCC1.O=C=O: ΔE = -1 ± 1 kcal/mol, barrier 71 ± 1 kcal/mol
→ O.O=C=C=CC1CCC1: ΔE = 52 ± 1 kcal/mol, barrier 84 ± 1 kcal/mol


# CC(C)(C)/C=C/C(=O)O
→ CC1(C)CC1C=C(O)O: ΔE = 32 ± 1 kcal/mol, barrier 64 ± 1 kcal/mol
→ C=CC(C)(C)C.O=C=O: ΔE = -1 ± 1 kcal/mol, barrier 70 ± 1 kcal/mol
→ C=C(C)C.C=CC(=O)O: ΔE = 26 ± 1 kcal/mol, barrier 79 ± 2 kcal/mol
→ CC(C)(C)[C@H]1C(=O)[C@@H]1O: ΔE = 51 ± 1 kcal/mol, barrier 95 ± 1 kcal/mol
→ C#CC(C)(C)C.O[C]O: ΔE = 86 ± 1 kcal/mol, barrier 103 ± 1 kcal/mol